Easiest reactions found, calculated (electronic energies, gas phase; products apart; closed-shell steps only)

reaction, barrier, reaction energy (kJ/mol)
N=C1COC(=O)CS1 -> N#CCOC(=O)CS | 291 ± 2 | 16 ± 2
N=C1COC(=O)CS1 -> N=C1COC(O)=CS1 | 292 ± 2 | 74 ± 2
N=C1COC(=O)CS1 -> N=C(C=O)SCC=O | 325 ± 2 | 85 ± 2
N=C1COC(=O)CS1 -> N=C(CO)SC=C=O | 330 ± 2 | 120 ± 2
N=C1COC(=O)CS1 -> N=C=COC(=O)CS | 332 ± 2 | 137 ± 2
N=C1COC(=O)CS1 -> N=C1COCS1.[C-]#[O+] | 417 ± 2 | 86 ± 2
N=C1COC(=O)CS1 -> COC(=O)CSC#N | 455 ± 9 | 17 ± 2
CCCC(=S)C(=N)N -> C=C.C=C(S)C(=N)N | 213 ± 2 | 129 ± 2
CCCC(=S)C(=N)N -> CCCC1(S)NC1=N | 228 ± 2 | 146 ± 2
CCCC(=S)C(=N)N -> NC(N)=C1CCCS1 | 332 ± 3 | -21 ± 2
CCCC(=S)C(=N)N -> CCCC=S.N=C=N | 399 ± 2 | 114 ± 2
CCCC(=S)C(=N)N -> CCCC=S.N#CN | 435 ± 2 | 99 ± 2